Substituent effects on [R]C1=CCC1 with bromide, calculated (gas phase, electronic energies; relative to the pair in contact; closed-shell steps only; lowest routes found; ±0.5 kcal/mol)

R = methoxy: COC1=CCC1.[Br-] → [CH-]=C(CCBr)OC

| R | barrier (kcal/mol) | reaction energy (kcal/mol) |
|---|---|---|
| cyano | 48.6 | 42.0 |
| fluoro | 49.1 | 44.1 |
| formyl | 49.8 | 42.0 |
| ethynyl | 52.7 | 48.1 |
| 2-thienyl | 55.9 | 51.5 |
| methoxymethyl | 56.4 | 52.4 |
| methoxy | 57.1 | 53.7 |
| H | 57.1 | 53.9 |
| propargyl | 58.0 | 54.2 |